[R]C(O)(CC(=C)C)OC (loss of methanol): calculated barriers for 5 substituents R (gas phase, electronic energies; products apart; lowest routes found; machine-learned potential, ±0.5 kcal/mol)

R = ethynyl: C#CC(O)(CC(=C)C)OC → C#CC(=O)CC(=C)C.CO

| R | barrier (kcal/mol) | reaction energy (kcal/mol) |
|---|---|---|
| fluoromethyl | 45 | 12 |
| ethynyl | 45 | 12 |
| 2-furyl | 45 | 10 |
| H | 48 | 16 |
| chloromethyl | 49 | 15 |